Easiest reactions found, calculated (gas phase, electronic energies; relative to separate molecules; products apart, ions in contact; closed-shell steps only)

Reactant: CCOC(O)(CC)CN
Product: CCC(=O)CN.CCO
Barrier: 195 ± 3 kJ/mol
Reaction energy: 56 ± 3 kJ/mol

Reactant: CCOC(O)(CC)CN
Product: C/C=C(\CN)OCC.O
Barrier: 283 ± 3 kJ/mol
Reaction energy: 91 ± 3 kJ/mol

Reactant: CCOC(O)(CC)CN
Product: C/C=C(\O)CN.CCO
Barrier: 286 ± 3 kJ/mol
Reaction energy: 91 ± 3 kJ/mol

Reactant: CCOC(O)(CC)CN
Product: CCO/C(=C/N)CC.O
Barrier: 301 ± 3 kJ/mol
Reaction energy: 88 ± 3 kJ/mol

Reactant: CCOC(O)(CC)CN
Product: CCCC(=O)OCC.N
Barrier: 302 ± 3 kJ/mol
Reaction energy: -35 ± 3 kJ/mol

Reactant: CCOC(O)(CC)CN
Product: C=C.CCC(O)(O)CN
Barrier: 320 ± 3 kJ/mol
Reaction energy: 68 ± 3 kJ/mol

Reactant: CCOC(O)(CC)CN
Product: CC.CCOC(=O)CN
Barrier: 353 ± 3 kJ/mol
Reaction energy: 3 ± 3 kJ/mol

---

Reactant: OC(F)[SiH2]NP
Product: OC[SiH](F)NP
Barrier: 112 ± 2 kJ/mol
Reaction energy: -212 ± 2 kJ/mol

Reactant: OC(F)[SiH2]NP
Product: F.O=C[SiH2]NP
Barrier: 190 ± 2 kJ/mol
Reaction energy: 48 ± 2 kJ/mol

Reactant: OC(F)[SiH2]NP
Product: F[C@@H]1O[Si@H]1NP.[H][H]
Barrier: 264 ± 2 kJ/mol
Reaction energy: 83 ± 2 kJ/mol

Reactant: OC(F)[SiH2]NP
Product: FC1OPN[SiH2]1.[H][H]
Barrier: 268 ± 2 kJ/mol
Reaction energy: 33 ± 2 kJ/mol

Reactant: OC(F)[SiH2]NP
Product: F.O/C=[SiH]\NP
Barrier: 280 ± 2 kJ/mol
Reaction energy: 164 ± 2 kJ/mol

Reactant: OC(F)[SiH2]NP
Product: F.O/C=[SiH]/NP
Barrier: 283 ± 2 kJ/mol
Reaction energy: 159 ± 2 kJ/mol

Reactant: OC(F)[SiH2]NP
Product: F/C=[SiH]\NP.O
Barrier: 317 ± 2 kJ/mol
Reaction energy: 175 ± 2 kJ/mol

---

Reactant: O=C(Br)C#CO.OCOC#CCl
Product: C=O.O=C=C=C(O)Br.O=C=CCl
Barrier: -14 ± 4 kJ/mol
Reaction energy: -110 ± 4 kJ/mol

---

Reactant: CC(C)(C)C(=O)C#N
Product: [C-]#[N+]C(=O)C(C)(C)C
Barrier: 182 ± 2 kJ/mol
Reaction energy: 60 ± 2 kJ/mol

Reactant: CC(C)(C)C(=O)C#N
Product: C=C(C)C.N=C=C=O
Barrier: 301 ± 2 kJ/mol
Reaction energy: 288 ± 3 kJ/mol

Reactant: CC(C)(C)C(=O)C#N
Product: C=C(C)C.N#CC=O
Barrier: 354 ± 3 kJ/mol
Reaction energy: 138 ± 2 kJ/mol

Reactant: CC(C)(C)C(=O)C#N
Product: CC1(C)C[NH+]=C=C1[O-]
Barrier: 359 ± 2 kJ/mol
Reaction energy: 150 ± 2 kJ/mol

Reactant: CC(C)(C)C(=O)C#N
Product: CC(=O)C(C)(C)C#N
Barrier: 437 ± 2 kJ/mol
Reaction energy: -27 ± 2 kJ/mol

---

Reactant: C=C(C=C(C)C)CN
Product: C=C(C)/C=C(\C)CN
Barrier: 166 ± 2 kJ/mol
Reaction energy: 0 ± 2 kJ/mol

---

Reactant: C=NCC1=CN=CC1
Product: C=NCC1=CCN=C1
Barrier: 116 ± 2 kJ/mol
Reaction energy: -6 ± 2 kJ/mol

Reactant: C=NCC1=CN=CC1
Product: C=NCC1C=CN=C1
Barrier: 131 ± 2 kJ/mol
Reaction energy: 8 ± 2 kJ/mol

Reactant: C=NCC1=CN=CC1
Product: C=[NH+]Cc1cc[n-]c1
Barrier: 179 ± 2 kJ/mol
Reaction energy: 132 ± 3 kJ/mol

Reactant: C=NCC1=CN=CC1
Product: C=N/C=C1\C=NCC1
Barrier: 320 ± 3 kJ/mol
Reaction energy: -14 ± 2 kJ/mol

---

Reactant: CN1OC1(C)C#CS
Product: C=NOC(C)=C=CS
Barrier: 175 ± 2 kJ/mol
Reaction energy: -43 ± 2 kJ/mol

Reactant: CN1OC1(C)C#CS
Product: C[N-]OC(C)=C=C=[SH+]
Barrier: 201 ± 9 kJ/mol
Reaction energy: 94 ± 2 kJ/mol

Reactant: CN1OC1(C)C#CS
Product: C=NC(C)(O)C#CS
Barrier: 206 ± 2 kJ/mol
Reaction energy: -162 ± 2 kJ/mol

Reactant: CN1OC1(C)C#CS
Product: CN1OC1(C)C=C=S
Barrier: 206 ± 2 kJ/mol
Reaction energy: -57 ± 2 kJ/mol

Reactant: CN1OC1(C)C#CS
Product: CC1=C=C(S)ON1C
Barrier: 268 ± 2 kJ/mol
Reaction energy: -28 ± 2 kJ/mol

---

Reactant: C=C(F)C(O)SC
Product: C/C(F)=C/O.C=S
Barrier: 178 ± 2 kJ/mol
Reaction energy: 99 ± 2 kJ/mol

Reactant: C=C(F)C(O)SC
Product: C/C(F)=C\O.C=S
Barrier: 184 ± 2 kJ/mol
Reaction energy: 114 ± 2 kJ/mol

Reactant: C=C(F)C(O)SC
Product: C=C(F)C=O.CS
Barrier: 201 ± 2 kJ/mol
Reaction energy: 62 ± 2 kJ/mol

Reactant: C=C(F)C(O)SC
Product: CSC(C)(F)C=O
Barrier: 266 ± 2 kJ/mol
Reaction energy: -39 ± 2 kJ/mol

Reactant: C=C(F)C(O)SC
Product: CS[C@@H]1O[C@]1(C)F
Barrier: 292 ± 2 kJ/mol
Reaction energy: 21 ± 2 kJ/mol

Reactant: C=C(F)C(O)SC
Product: C#CC(O)SC.F
Barrier: 301 ± 2 kJ/mol
Reaction energy: 128 ± 2 kJ/mol

Reactant: C=C(F)C(O)SC
Product: C=C=C(O)SC.F
Barrier: 341 ± 2 kJ/mol
Reaction energy: 113 ± 2 kJ/mol

Reactant: C=C(F)C(O)SC
Product: C=CF.CSC=O
Barrier: 361 ± 2 kJ/mol
Reaction energy: 38 ± 2 kJ/mol

---

Reactant: C#CC#CC=S.NN1COC1Cl
Product: C#CC=C=CSC1(Cl)OCN1N
Barrier: 238 ± 9 kJ/mol
Reaction energy: -74 ± 4 kJ/mol

---

Reactant: CC[C@@H](Cl)N(N)[C@H](C)C(=O)S
Product: CC[C@@H](Cl)N(N)[C@H](C)C(O)=S
Barrier: 137 ± 3 kJ/mol
Reaction energy: 17 ± 3 kJ/mol

Reactant: CC[C@@H](Cl)N(N)[C@H](C)C(=O)S
Product: CC[C@@H](Cl)N1NC(=O)[C@H]1C.S
Barrier: 209 ± 3 kJ/mol
Reaction energy: 78 ± 3 kJ/mol

Reactant: CC[C@@H](Cl)N(N)[C@H](C)C(=O)S
Product: C/C=N\C(Cl)CC.NC(=O)S
Barrier: 292 ± 3 kJ/mol
Reaction energy: -38 ± 3 kJ/mol

Reactant: CC[C@@H](Cl)N(N)[C@H](C)C(=O)S
Product: C/C=C/[NH+](N)C(C)C(=O)S.[Cl-]
Barrier: 342 ± 3 kJ/mol
Reaction energy: 136 ± 3 kJ/mol

Reactant: CC[C@@H](Cl)N(N)[C@H](C)C(=O)S
Product: CC[C@@H](Cl)N1N[C@@](O)(S)[C@H]1C
Barrier: 349 ± 3 kJ/mol
Reaction energy: 77 ± 3 kJ/mol

Reactant: CC[C@@H](Cl)N(N)[C@H](C)C(=O)S
Product: CCC(Cl)N(N)CC.O=C=S
Barrier: 352 ± 3 kJ/mol
Reaction energy: -21 ± 3 kJ/mol

---

Reactant: CC[C@@H]1CO[C@](Br)(CC)[C@@H]1Br
Product: Br.C/C=C1/OC[C@@H](CC)[C@H]1Br
Barrier: 120 ± 3 kJ/mol
Reaction energy: 89 ± 3 kJ/mol

Reactant: CC[C@@H]1CO[C@](Br)(CC)[C@@H]1Br
Product: CCC(=O)[C@H](Br)[C@H](CC)CBr
Barrier: 258 ± 3 kJ/mol
Reaction energy: 2 ± 3 kJ/mol

---

Reactant: CCC1(Cl)CCN=C1F
Product: CCC1=C(F)N=CC1.Cl
Barrier: 203 ± 3 kJ/mol
Reaction energy: 81 ± 3 kJ/mol

Reactant: CCC1(Cl)CCN=C1F
Product: C/C=C1\CCN=C1F.Cl
Barrier: 213 ± 3 kJ/mol
Reaction energy: 59 ± 3 kJ/mol

Reactant: CCC1(Cl)CCN=C1F
Product: C=C.FC1=C(Cl)CCN1
Barrier: 287 ± 3 kJ/mol
Reaction energy: 177 ± 3 kJ/mol

Reactant: CCC1(Cl)CCN=C1F
Product: CC.FC1=C(Cl)CC=N1
Barrier: 337 ± 3 kJ/mol
Reaction energy: 124 ± 3 kJ/mol

Reactant: CCC1(Cl)CCN=C1F
Product: CCC1=CCNC1(F)Cl
Barrier: 393 ± 3 kJ/mol
Reaction energy: 13 ± 3 kJ/mol